Calculated reactions, lowest barriers found (gas phase, electronic energies; relative to separate molecules; ±4 kJ/mol)

reactant: CN(C)/C=C/c1cccs1.OO
product: CN(C)C(Cc1cccs1)OO
barrier: 140 kJ/mol
reaction energy: -63 kJ/mol